Calculated relative energies of isomers, kcal/mol (gas phase, electronic energies; best shapes found; ±0.6 kcal/mol)

CC(=S)C(C)(F)Cl < C[C@]1(F)S[C@]1(C)Cl < C=C(S)C(C)(F)Cl < C/C(F)=C(/C)SCl
0, 1, 3, 4

O/C=C1\CCCO1 < C=C(C=O)OCC < CCOC1=COC1 < CCO[C]CC=O
0, 3, 35, 48

CCOC1(OON)C=N1 < CCOC1([O+](N)[O-])C=N1 < CCOC1=CN1OON
0, 44, 53

C=C=NC1=NOCCC(=O)O1 < C=C1N=C=NOCCC(=O)O1 < C=C=NC(N=O)OC(=O)C=C < C=C=NC1=NOCC=C(O)O1 < O=C1CCON2C[C]N=C2O1
0, 6, 19, 22, 32

CC/C(C#N)=C(\C)CP < CCC(=C=N)/C(C)=C/P < CCC1(/C(C)=C/P)C=N1
0, 26, 45

C=CC(N)(OC)[N+](=N)[S-] < C=CC(N)(/N=[NH+]\[S-])OC < CO[C@]1(N)[C@@H](C)N2SN21 < C=CC(N)(OC)N1NS1
0, 2, 14, 15